Calculated reactions (gas phase, no zero-point energy; relative to separate molecules; from a machine-learned potential, ±0.8 kcal/mol)

**C=C1C=CC1S.CC(O)(Cl)C=O**
* C=C1C(S)=C[C@H]1[C@@H](O)[C@](C)(O)Cl, barrier 34.1 kcal/mol